Retro-[2+2] cycloaddition, calculated barrier and reaction energy (electronic energies, gas phase; products apart; closed-shell steps only; from a machine-learned potential)

barrier, reaction energy in kcal/mol
C[C@@]12CCO[C@]1(N=N)CO2 → C=O.CC1=C(N=N)OCC1: 65.9 ± 2.1, 14.0 ± 0.7
C=C(C)N1COC1=C=CC → C=C(C)N=C=C=CC.C=O: 39.1 ± 0.7, 10.1 ± 0.7
C#CC1(Cl)CCO1 → C#CC(=O)Cl.C=C: 62.5 ± 0.5, 2.6 ± 0.5
FCC1=CCC1(F)F → C#CCF.C=C(F)F: 89.2 ± 2.1, 39.8 ± 0.6
C#CC1(Cl)CCO1 → C#CC(=C)Cl.C=O: 55.7 ± 2.1, 11.2 ± 0.5
C[C@@]1(/N=C\Cl)CO[C@]1(F)N=O → C=C(C)/N=C\Cl.O=NC(=O)F: 62.0 ± 0.8, 5.3 ± 2.1
CBCC1CCC1 → C=C.C=CCBC: 66.8 ± 2.1, 21.4 ± 0.5
CC[C@@]1(C)C[C@H](C)N1C → C=CC.CC/C(C)=N\C: 67.4 ± 2.1, 14.7 ± 0.6
CC(O)=C1OCO1 → C=O.CC(O)=C=O: 45.3 ± 0.3, 8.9 ± 0.3
CC(C)C1CC12OC(=O)O2 → CC(C)C1CC1=O.O=C=O: 34.1 ± 0.4, -6.9 ± 0.4